Loss of isocyanic acid, calculated barrier and reaction energy (gas phase, no zero-point energy; products apart, ions in contact; closed-shell steps only; ±0.6 kcal/mol)

barrier, reaction energy in kcal/mol
C=C(C(C)=N)N(C)OC#N | C=NC(=C)C(C)=N.N=C=O | 22 | -48
NC(=O)CC(=O)[O-] | C=C([O-])O.N=C=O | 58 | +40
N=COC(N)(CCl)C(=O)O | N=C=O.NC(CCl)=C(O)O | 59 | +12
CCC(C)(C)C(N)=O | CCC(C)C.N=C=O | 87 | +17